Calculated start, saddle point and product (electronic energies, gas phase; machine-learned potential, ±2 kJ/mol)

O=C=C1C=C[C]N1 → N=C=CC=C=C=O (ring opening)

Start (Å)
O -2.214 -2.042 0.763
C -1.389 -1.284 0.472
C -0.491 -0.367 0.139
N -0.776 1.022 -0.044
C 0.295 1.746 -0.370
C 1.365 0.758 -0.407
C 0.911 -0.496 -0.107
H -1.697 1.404 0.069
H 2.389 0.998 -0.642
H 1.459 -1.422 -0.052

Saddle point (Å), 79 kJ/mol above the start
O -2.253 -2.224 0.819
C -1.347 -1.548 0.523
C -0.471 -0.656 0.181
N -0.798 1.430 0.148
C 0.318 1.700 -0.307
C 1.349 0.787 -0.421
C 0.851 -0.502 -0.141
H -1.709 1.664 -0.210
H 2.377 1.006 -0.640
H 1.535 -1.341 -0.131

Product (Å), -2 kJ/mol from the start
O -1.761 -3.159 0.813
C -1.070 -2.258 0.542
C -0.500 -1.123 0.271
N -0.739 2.522 0.139
C 0.073 1.673 -0.150
C 1.005 0.739 -0.312
C 0.710 -0.651 -0.082
H -1.405 2.842 -0.555
H 1.987 1.053 -0.633
H 1.554 -1.324 -0.212

Changing bonds at start, saddle and product (Å; atoms numbered as listed): C3–N4 1.43, 2.11, 3.66


CNN1C(=O)C1=S → CN/N=C(\[S-])C#[O+] (ring opening)

Start (Å)
C -1.470 0.907 0.424
N -0.015 0.935 0.281
N 0.489 -0.307 -0.058
C 0.822 -1.638 0.259
O 0.509 -2.562 0.929
C 1.596 -0.824 -0.672
S 2.837 -0.398 -1.607
H -1.981 0.595 -0.489
H -1.787 1.908 0.698
H -1.725 0.227 1.231
H 0.295 1.571 -0.445

Saddle point (Å), 6 kJ/mol above the start
C -1.465 1.041 0.385
N -0.026 0.904 0.216
N 0.387 -0.389 0.066
C 0.912 -1.863 0.264
O 0.641 -2.838 0.838
C 1.497 -0.843 -0.546
S 2.728 -0.307 -1.468
H -2.028 0.682 -0.478
H -1.681 2.092 0.548
H -1.766 0.483 1.268
H 0.370 1.449 -0.544

Product (Å), -79 kJ/mol from the start
C -1.450 1.446 0.242
N -0.227 0.734 -0.030
N -0.101 -0.499 0.364
C 1.266 -2.346 0.294
O 1.543 -3.422 0.552
C 1.035 -1.052 -0.084
S 2.281 -0.417 -1.068
H -2.186 1.282 -0.545
H -1.232 2.508 0.311
H -1.852 1.094 1.186
H 0.492 1.083 -0.669

Changing bonds at start, saddle and product (Å; atoms numbered as listed): N3–C4 1.41, 1.58, 2.30